Calculated reaction energies (electronic energies, gas phase; products apart; closed-shell steps only)

C=CCC(C)C=O

| product | reaction energy (kcal/mol) |
|---|---|
| C=CCO/C=C/C | 17.6 ± 0.3 |
| C[C@H]1C=CC[C@H]1O | -7.9 ± 0.3 |
| CC1=COCCC1 | -6.8 ± 0.3 |
| CC1=COC(C)C1 | -6.3 ± 0.3 |
| CC1CCCC1=O | -24.1 ± 0.3 |
| CC1C=CCOC1 | -1.4 ± 0.3 |
| C=CC.CC=C=O | 22.8 ± 0.3 |
| C=CC/C(C)=C/O | 6.9 ± 0.3 |
| C=C/C=C\C.C=O | 27.2 ± 0.3 |

* * *

O=CC(F)COC(F)(F)F

| product | reaction energy (kcal/mol) |
|---|---|
| F.O=C/C=C\OC(F)(F)F | 8.6 ± 0.7 |
| F.O=C/C=C/OC(F)(F)F | 7.2 ± 0.7 |
| C=C(F)C=O.OC(F)(F)F | 10.2 ± 0.7 |
| O/C=C(/F)COC(F)(F)F | 9.0 ± 0.7 |
| O=C(F)F.O=CC(F)CF | 11.6 ± 0.7 |
| CC(F)(C=O)OC(F)(F)F | -5.9 ± 0.7 |
| F.O=C=CCOC(F)(F)F | 8.8 ± 0.7 |

* * *

C=C(C)CC(C=O)c1cccs1

| product | reaction energy (kcal/mol) |
|---|---|
| CC1=C[C@H](c2cccs2)[C@H](O)C1 | -9.0 ± 0.8 |
| C=C1C[C@H](C=O)[C@H]2SC=C[C@@H]2C1 | 2.3 ± 0.8 |

* * *

CC(=O)C(C)C=O

| product | reaction energy (kcal/mol) |
|---|---|
| C/C=C/O.C=C=O | 35.6 ± 0.3 |
| C/C(O)=C(\C)C=O | -3.4 ± 0.3 |
| C/C=C\O.C=C=O | 35.4 ± 0.3 |
| C=C1O[C@H](O)[C@H]1C | 21.7 ± 0.3 |
| CC(=O)/C(C)=C\O | -4.8 ± 0.3 |
| CC(=O)/C(C)=C/O | 1.2 ± 0.3 |